Computed reactions and their energies (gas phase, no zero-point energy; relative to separate molecules; ±1 kcal/mol)

CC(S)(S)C[NH2:3].CCN1NN1O[C:1]#[N:2] → CCN1NN1O[C:1](=[NH:2])[NH:3]CC(C)(S)S (addition): broken N3–H4; formed C1–N3, N2–H4; reaction energy -33.1 kcal/mol